Dissociation, calculated barrier and reaction energy (gas phase, no zero-point energy; products in contact; ±0.6 kcal/mol)

(barrier, reaction energy; kcal/mol)
CCCC(O)(Cl)NC → CCC/C(O)=[NH+]/C.[Cl-]: 11, -4
CC=C=C(N)C(Cl)NC → CC=C=C(N)/C=[NH+]/C.[Cl-]: 11, +1
CNN[C@@](C)(Cl)[C@H](C)S → CN/[NH+]=C(\C)C(C)S.[Cl-]: 14, +7
C#CC/C=C(/[O-])O → C=CC(=O)O.[C-]#C: 31, +26
CC1=NCC(F)N1C → CC1=NCC=[N+]1C.[F-]: 46, +45